Computed activation energies (electronic energies, gas phase; relative to the pair in contact; ±0.7 kcal/mol)

reaction, barrier (kcal/mol)
C=[N+]([O-])[O-].CCCC=C=O>>CCC/C=C(/[O-])C[N+](=O)[O-]  2.0